Isomers, calculated energies in kcal/mol (electronic energies, gas phase; best shapes found; machine-learned potential)

CCC(CC)C(=N)N  0.0
CCC(CC)/N=C/N  5.2 ± 0.6
CCC(CC)=C(N)N  9.0 ± 0.6

O=C(CO)C(S)CO  0.0
O=CCC(O)(S)CO  0.3 ± 0.6
O=C(CO)C(O)CS  0.5 ± 0.6
OC/C(O)=C(\S)CO  11.6 ± 0.6
OC[C@]1(O)OC[C@H]1S  12.5 ± 0.6
O/C=C(/O)C(S)CO  14.2 ± 0.6

C/C(O)=C/C#[N+][O-]  0.0
C/C(O)=C\C#[N+][O-]  1.9 ± 0.5
CC(=O)C=C=NO  2.3 ± 0.5
CC(=O)C#CNO  21.2 ± 0.5
CC(O)=C=C=NO  22.3 ± 0.5

C=C(S)/C(C)=C\C=O  0.0
CC(=C=S)C(C)C=O  2.6 ± 0.6
CC1=C(S)CC1C=O  4.9 ± 0.6
C=C=C(S)C/C=C/O  24.9 ± 0.6
C[C@]12OC[C@H]1C=C2S  26.7 ± 0.6
C[C@]12C(S)=C[C@H]1[C@H]2O  34.9 ± 0.6

CC[C@H]1CC[C@@H](N)SN1  0.0
CCC(CCC=N)NS  19.4 ± 0.6
CCC(CCC=N)[NH2+][S-]  24.8 ± 0.7
CCC(C/C=C/N)[NH2+][S-]  26.4 ± 0.7
CCC(CCC=[NH2+])N[S-]  52.0 ± 2.1

C=C1C=CC(=O)O1  0.0
O=C1C=CCC1=O  8.1 ± 0.3
C=C(C=O)C=C=O  21.8 ± 0.3
O=C=CC1CC1=O  50.9 ± 0.3
O=C1C=C2CC2O1  56.1 ± 0.3